Calculated start, saddle point and product (gas phase, electronic energies; machine-learned potential, ±0.5 kcal/mol)

CON(C)/C(C)=N/CCO → C=N/C(C)=N/CCO.CO (loss of methanol)

Start (Å)
C 1.24 -2.56 -1.15
O 1.75 -1.50 -0.35
N 1.39 -0.27 -0.92
C 2.55 0.60 -0.78
C 0.16 0.21 -0.42
C -0.14 1.63 -0.85
N -0.59 -0.57 0.23
C -1.90 -0.13 0.68
C -1.78 0.52 2.05
O -3.05 0.87 2.58
H 1.59 -3.47 -0.69
H 0.15 -2.54 -1.16
H 1.62 -2.48 -2.17
H 3.37 0.13 -1.31
H 2.35 1.56 -1.23
H 2.83 0.73 0.27
H 0.34 2.34 -0.18
H 0.24 1.81 -1.86
H -1.21 1.82 -0.84
H -2.54 -1.01 0.77
H -2.40 0.57 0.00
H -1.24 -0.14 2.73
H -1.22 1.45 1.98
H -3.52 0.07 2.80

Saddle point (Å), 62.0 kcal/mol above the start
C 1.51 -2.99 0.08
O 1.89 -1.69 -0.28
N 1.45 0.08 -1.26
C 2.49 0.56 -0.52
C 0.15 0.42 -0.83
C -0.18 1.82 -1.32
N -0.60 -0.39 -0.20
C -1.94 0.02 0.16
C -1.93 0.76 1.49
O -3.23 1.14 1.91
H 2.06 -3.26 0.98
H 0.45 -3.00 0.31
H 1.74 -3.71 -0.71
H 3.40 0.75 -1.09
H 2.28 1.25 0.29
H 2.67 -0.56 0.01
H 0.23 2.55 -0.62
H 0.28 1.99 -2.29
H -1.25 1.97 -1.39
H -2.55 -0.88 0.26
H -2.43 0.65 -0.59
H -1.42 0.15 2.24
H -1.36 1.69 1.39
H -3.71 0.34 2.13

Product (Å), -25.6 kcal/mol from the start
C 0.74 -3.02 1.01
O 1.57 -1.93 0.65
N 1.54 0.85 -1.99
C 2.55 0.57 -1.27
C 0.29 0.98 -1.34
C -0.43 2.23 -1.73
N -0.10 0.04 -0.57
C -1.39 0.10 0.08
C -1.23 0.63 1.50
O -2.45 0.63 2.21
H -0.04 -2.72 1.71
H 0.28 -3.49 0.14
H 1.37 -3.76 1.50
H 3.51 0.43 -1.75
H 2.49 0.47 -0.19
H 1.02 -1.30 0.15
H 0.27 3.07 -1.69
H -0.77 2.15 -2.76
H -1.28 2.45 -1.09
H -1.79 -0.91 0.13
H -2.13 0.72 -0.45
H -0.45 0.05 2.02
H -0.89 1.67 1.46
H -2.68 -0.28 2.42

Changing bonds at start, saddle and product (Å; atoms numbered as listed): O2-N3 1.41, 2.07, 3.84; C4-H16 1.09, 1.25, 2.81; O2-H16 2.55, 1.40, 0.97


C=C=C1C=C(C)O1 → C=C=C=CC(C)=O (ring opening)

Start (Å)
C 1.31 1.90 -2.42
C 0.83 1.13 -1.48
C 0.38 0.35 -0.54
C 0.76 -0.76 0.35
C -0.49 -0.68 0.84
C -1.39 -1.30 1.83
O -0.94 0.37 0.02
H 1.80 2.84 -2.18
H 1.22 1.63 -3.47
H 1.65 -1.34 0.52
H -2.27 -1.71 1.33
H -0.87 -2.10 2.35
H -1.72 -0.56 2.55

Saddle point (Å), 23.7 kcal/mol above the start
C 1.21 1.89 -2.48
C 0.96 1.02 -1.53
C 0.67 0.17 -0.62
C 0.76 -0.60 0.54
C -0.60 -0.75 0.73
C -1.40 -1.29 1.86
O -1.18 -0.29 -0.33
H 0.78 2.89 -2.47
H 1.87 1.65 -3.31
H 1.63 -0.97 1.05
H -2.43 -0.95 1.77
H -1.40 -2.38 1.82
H -0.99 -0.98 2.83

Product (Å), -19.9 kcal/mol from the start
C 1.61 1.70 -2.65
C 1.21 0.98 -1.62
C 0.82 0.30 -0.63
C 0.38 -0.41 0.40
C -1.07 -0.46 0.75
C -1.41 -1.31 1.95
O -1.90 0.15 0.12
H 0.90 2.25 -3.25
H 2.66 1.75 -2.92
H 1.08 -0.97 1.01
H -2.48 -1.29 2.12
H -1.08 -2.34 1.78
H -0.88 -0.94 2.83

Changing bonds at start, saddle and product (Å; atoms numbered as listed): C3-O7 1.43, 1.93, 2.83